Easiest calculated reactions found for CC(=O)OC(=O)CCC#N, by partner (electronic energies, gas phase; relative to separate molecules; ±4 kJ/mol)

dimethylborane: CB(C)OC(CCC#N)OC(C)=O, barrier 47 kJ/mol, ΔE -216 kJ/mol
hydroxylamine: CC(=O)OC(O)(CCC#N)NO, barrier 110 kJ/mol, ΔE -52 kJ/mol
methyl azide: CC(=O)OC(=O)CCc1nnn(C)n1, barrier 122 kJ/mol, ΔE -134 kJ/mol
methanol: COC(O)(CCC#N)OC(C)=O, barrier 138 kJ/mol, ΔE -53 kJ/mol
cyclopentadiene: CC(=O)OC(=O)CCC(=N)C1C=CC=C1, barrier 149 kJ/mol, ΔE -22 kJ/mol